Loss of water, calculated barrier and reaction energy (gas phase, electronic energies; products apart; closed-shell steps only; ±2 kJ/mol)

(barrier, reaction energy; kJ/mol)
C[C@@]1(O)CC[C@H]2COC[C@@H]1C2 → C=C1CC[C@H]2COC[C@@H]1C2.O: 299, 79
N=C(O)CBr → N=C=CBr.O: 362, 164
N=C(O)CC(F)F → N=C=CC(F)F.O: 339, 150
N=C(O)CCCO → N=C1CCCO1.O: 260, 17
CPC(CO)CS → C=C(CS)PC.O: 271, 40
N=C(O)CF → N#CCF.O: 287, 62